CC(=O)O with 5 partners: lowest computed barriers found (electronic energies, gas phase; relative to the pair in contact; products in contact; closed-shell steps only; machine-learned potential)

| partner | products | barrier (kJ/mol) | reaction energy (kJ/mol) |
|---|---|---|---|
| acetylium | CC(=O)/[O+]=C(/C)O | 17 ± 1 | -80 ± 1 |
| dihydrogen phosphate | C=C([O-])O.O=P(O)(O)O | 63 ± 3 | +49 ± 3 |
| nitronium | CC#[O+].O=[N+]([O-])O | 111 ± 2 | +52 ± 2 |
| azide ion | CC1(O)[N-]N=NO1 | 145 ± 2 | +126 ± 3 |
| bromide | CBr.O=[C-]O | 325 ± 2 | +319 ± 2 |